Calculated relative energies of isomers, kJ/mol (gas phase, electronic energies; best shapes found; machine-learned potential, ±2 kJ/mol)

| isomer | energy |
|---|---|
| CC(=S)SN=O | 0 |
| C=C1S/S1=N/O | 126 |
| C=C1S[S+]1N[O-] | 154 |

---

| isomer | energy |
|---|---|
| FCC1(C=S)CCCS1 | 0 |
| C[C@H]1C[C@](C=S)(CF)S1 | 55 |
| C=CCC(S)(C=S)CF | 89 |

---

| isomer | energy |
|---|---|
| CCC(COC)SBCCl | 0 |
| BS[C@H](Cl)[C@@H](CC)COC | 39 |
| CCC(COC)[S+]1[BH2-]C1Cl | 107 |

---

| isomer | energy |
|---|---|
| OCC1=C(F)C=CC1 | 0 |
| OCC1=CCC=C1F | 1 |
| OCC1=C(F)CC=C1 | 5 |
| FC1=CCCC12CO2 | 57 |
| FC1=C2COC2CC1 | 124 |